Computed reactions, easiest found (gas phase, no zero-point energy; ±2 kJ/mol)

Start: CCC1=C2C(C)=P12N
1. CC#C/C(CC)=P\N; ΔE -162 kJ/mol; Ea = 31 kJ/mol
2. CCC#C/C(C)=P\N; ΔE -159 kJ/mol; Ea = 33 kJ/mol